Easiest computed reactions found for O=CB(O)O, by partner (gas phase, electronic energies; relative to separate molecules)

| partner | products | barrier (kcal/mol) | reaction energy (kcal/mol) |
|---|---|---|---|
| hydroxyborane | OBOCB(O)O | 18.6 ± 0.5 | -58.1 ± 0.5 |
| cyclopentadiene | OB(O)[C@@H]1O[C@H]2C=C[C@@H]1C2 | 20.4 ± 0.7 | -15.1 ± 0.7 |
| hydroxylamine | ONC(O)B(O)O | 31.3 ± 0.6 | -20.1 ± 0.5 |
| hydrogen fluoride | O[B-](O)(F)C=[OH+] | 6.2 ± 0.4 | -3.0 ± 0.4 |
| water | O[B-](O)(O)C=[OH+] | 11.2 ± 0.4 | 10.8 ± 0.4 |
| methanethiol | CS[B-](O)([OH2+])C=O | 28.4 ± 0.5 | 10.5 ± 0.5 |
| phosphine | OB(O)C(O)P | 45.1 ± 0.5 | -13.5 ± 0.4 |
| phenol | OB(O)[C@@H]1O[C@H]2C=C[C@]1(O)C=C2 | 36.8 ± 0.9 | 20.5 ± 0.9 |